Loss of hydrogen chloride, calculated barrier (gas phase, electronic energies; closed-shell steps only)

barrier in kcal/mol
CC(N)(F)CCl | CCC(=N)F.Cl | 69.2 ± 0.4
N/N=C(/O)CCl | C=C(O)N=N.Cl | 36.0 ± 0.4
C=C(C)C(C)(Cl)C(=O)N=S | C=C(C)C(=C)C(=O)N=S.Cl | 57.7 ± 2.1
N#CC(Br)CCl | C=C(Br)C#N.Cl | 67.2 ± 0.4
CC(Cl)CC(N)N | C/C=C/C(N)N.Cl | 55.3 ± 0.5
CCPC(C)(Cl)CC | C=C(CC)PCC.Cl | 44.6 ± 0.6
CCSC(C)(Cl)SC | C=C(SC)SCC.Cl | 26.5 ± 0.6
CC(Cl)CC(N)N | C=CCC(N)N.Cl | 54.1 ± 0.5
C=C1/C(=N/C)CC1(C)Cl | C=C1C/C(=N\C)C1=C.Cl | 53.0 ± 0.7
C/C(N)=C(\C)CCl | C=C(C)C(C)=N.Cl | 14.3 ± 0.5
C/C=C1/OCC(Cl)(C=N)CS1 | C/C=C1/OC=C(C=N)CS1.Cl | 58.2 ± 0.8
CN[C@H]1CC[C@@]1(Cl)CO | CNC1CC=C1CO.Cl | 64.4 ± 0.6
CC1(C)CC1(N)CCl | CC1(C)CC(=N)C1.Cl | 41.5 ± 0.6
CC1(Cl)C=CN1 | CC1=CC=N1.Cl | 45.0 ± 0.5
CCPC(C)(Cl)CC | C/C=C(\C)PCC.Cl | 54.6 ± 0.6
C=C(Cl)C(N)(Cl)C(=C)CF | C#CC(N)(Cl)C(=C)CF.Cl | 76.2 ± 0.7
O=S(=O)([O-])OCCCl | C=COS(=O)(=O)[O-].Cl | 46.0 ± 0.6